Calculated relative energies of isomers, kcal/mol (electronic energies, gas phase; best shapes found; from a machine-learned potential)

C/C=C/C=C(/C)C(C)=N  0.0
C/C=C\C=C(\C)C(C)=N  1.2 ± 0.6
C=C/C=C/C(C)=C(/C)N  2.0 ± 0.6
CC=C=C/C(C)=C(/C)N  16.5 ± 0.6
C=CC1=C[C@]1(C)[C@H](C)N  40.6 ± 0.7

C=CC(/C=C\F)CC=O  0.0
C=CC(/C=C/F)CC=O  0.4 ± 0.6
C=C/C=C\C(F)OC=C  6.0 ± 0.6
C=C/C=C\[C-](F)/[O+]=C\C  48.3 ± 2.1

CNPC1=C(Br)CCN1  0.0
C#CC(Br)(NC)PNC  32.5 ± 0.6
C=C(Br)C(NC)=[PH]=NC  48.4 ± 0.6
CNPC1(Br)[C-]=C[NH+]1C  86.2 ± 0.6

CC1=C[C@H]2CO[C@H](C2)O1  0.0
C=COC/C=C\C(C)=O  22.1 ± 0.4
C=CO/C=C/C=C(/C)O  28.7 ± 0.4
C=COC/C=C\C(=C)O  36.1 ± 0.4